Calculated barriers (gas phase, electronic energies; relative to separate molecules; closed-shell steps only)

From C=C(C)C(=O)O[SiH3]
  CC1C[SiH2]OC1=O   Ea = 61.7 ± 0.6 kcal/mol
  CC1(C[SiH3])OC1=O   Ea = 68.9 ± 0.5 kcal/mol
  C=C1C[SiH2]OC1=O.[H][H]   Ea = 75.7 ± 0.5 kcal/mol  (loss of hydrogen)
  C=C1CC1(O)O[SiH3]   Ea = 77.8 ± 0.5 kcal/mol

---

From CC1CC(=O)C1=N
  C=CCC(O)=C=N   Ea = 61.5 ± 0.5 kcal/mol
  C=CCC(=O)C=N   Ea = 73.7 ± 2.1 kcal/mol
  CC(C=N)C=C=O   Ea = 78.1 ± 0.5 kcal/mol
  CC1C=C(O)C1=N   Ea = 83.1 ± 0.5 kcal/mol
  CCCC(=O)C#N   Ea = 84.0 ± 0.5 kcal/mol

---

From CC1(C#CCO)CN1
  CC(=C=C=CO)CN   Ea = 60.9 ± 0.6 kcal/mol
  C/N=C(\C)C#CCO   Ea = 70.7 ± 0.6 kcal/mol
  CC1(/C=C2\CO2)CN1   Ea = 80.7 ± 0.6 kcal/mol
  C#CC1(C)CN1.C=O   Ea = 82.0 ± 0.6 kcal/mol  (loss of formaldehyde)
  CC12CN1/C2=C/CO   Ea = 89.0 ± 0.6 kcal/mol
  CC(=C=CCO)C=N   Ea = 90.2 ± 0.6 kcal/mol

---

From C/C=C(\F)Cl.C=CC(P)CBr
  C=C[C@@](F)(Cl)[C@H](C)[C@@H](P)CBr   Ea = 39.5 ± 0.8 kcal/mol  (addition)
  C[C@@H](C/C=C(\P)CBr)[C@@H](F)Cl   Ea = 39.7 ± 0.8 kcal/mol  (addition)
  C[C@@H](C/C=C(/P)CBr)[C@@H](F)Cl   Ea = 39.9 ± 0.8 kcal/mol  (addition)
  C=C[C@@](F)(Cl)[C@H](C)[C@H](P)CBr   Ea = 41.8 ± 0.8 kcal/mol  (addition)
  C=C[C@@](F)(Cl)[C@@H](C)[C@H](P)CBr   Ea = 47.8 ± 0.8 kcal/mol  (addition)

---

From CB/C(C(C)=O)=C(\C)N
  CB/C(C(C)=N)=C(\C)O   Ea = 7.0 ± 0.6 kcal/mol  ([1,5] hydrogen shift)

---

From O=C=C=C(O)/C=C/CO
  O=C=CC(=O)/C=C/CO   Ea = 34.4 ± 0.4 kcal/mol  ([1,3] hydrogen shift)
  O=C=C/C(O)=C\C=C\O   Ea = 63.0 ± 0.4 kcal/mol  ([1,5] hydrogen shift)
  O=C=C1C(=O)C1CCO   Ea = 67.8 ± 0.4 kcal/mol
  O=C=C=C(O)CC1CO1   Ea = 73.4 ± 0.4 kcal/mol

---

From C=CCOC1=NNCC1C
  C=CCN1NCC(C)C1=O   Ea = 36.1 ± 0.7 kcal/mol  ([3,3] sigmatropic shift)
  C=CCOC1=C(C)C[NH2+][N-]1   Ea = 59.9 ± 0.7 kcal/mol  (hydrogen shift)
  C=CCO/C(=C/C)[N-][NH+]=C   Ea = 71.6 ± 0.7 kcal/mol  (ring opening)
  C.C=CCOC1=CCN=N1   Ea = 86.0 ± 0.7 kcal/mol  (loss of methane)
  C=CCOC(N=N)C(=C)C   Ea = 90.4 ± 0.7 kcal/mol
  C=CCO[C@@H]1N=NC[C@@H]1C   Ea = 110.4 ± 2.1 kcal/mol  ([1,3] hydrogen shift)

---

From N=C(Cl)C=C=O.O=C1CC=C1F
  O=C1C[C@@H]2N[C@@]3(Cl)C(=O)[C@H]3[C@]12F   Ea = 44.1 ± 0.8 kcal/mol
  N=C(Cl)C1C(=O)CC=C(F)C1=O   Ea = 44.3 ± 0.8 kcal/mol
  O=C1C[C@@H]2N[C@]3(Cl)C(=O)[C@@H]3[C@]12F   Ea = 45.2 ± 0.9 kcal/mol
  O=C=C/C(Cl)=N\C1(F)CCC1=O   Ea = 57.1 ± 1.0 kcal/mol  (addition)
  N=C(Cl)CC(=O)OC1=CC=C1F   Ea = 62.5 ± 0.8 kcal/mol  (addition)